Calculated reactions, lowest barriers found (gas phase, no zero-point energy; products apart; closed-shell steps only; ±0.6 kcal/mol)

reaction, barrier, reaction energy (kcal/mol)
C=C(O)/C(N)=C(\C)CC -> C=C([O-])C(=[NH2+])C(C)CC | 36.7 | 10.0
C=C(O)/C(N)=C(\C)CC -> C=C(CC)/C(N)=C(\C)O | 37.8 | -2.9
C=C(O)/C(N)=C(\C)CC -> CCC1(C)CC(O)=C1N | 42.5 | 6.2
C=C(O)/C(N)=C(\C)CC -> C/C=C(C)\C(N)=C(/C)O | 67.9 | -4.9
C#CC1=CNCC(O)=C1C -> C#C/C(C=N)=C(\C)C(=C)O | 37.6 | 14.3
C#CC1=CNCC(O)=C1C -> C#CC1=C(C)C2(O)CN2C1 | 66.6 | 17.2
C#CC1=CNCC(O)=C1C -> C#C/C(=C/NC)C(C)=C=O | 91.0 | 17.6
CO/C(C)=C(/C)N -> [CH2-]/C([NH3+])=C(\C)OC | 75.7 | 63.4
CO/C(C)=C(/C)N -> C=C=C(C)N.CO | 77.0 | 32.9
CO/C(C)=C(/C)N -> C=C(OC)C(C)N | 78.4 | 1.2
CO/C(C)=C(/C)N -> C.COC(C)=C=N | 117.4 | 32.1